Calculated relative energies of isomers, eV (electronic energies, gas phase; best shapes found; machine-learned potential)

| isomer | energy |
|---|---|
| C=C/C(C)=C(/F)Br | 0.00 |
| CC1=C(Br)CC1F | 0.09 ± 0.02 |
| CC1=CCC1(F)Br | 0.11 ± 0.02 |

| isomer | energy |
|---|---|
| FC1C=CC2=C1CCC2 | 0.00 |
| C#CC1CCC/C1=C\F | 1.16 ± 0.03 |
| C#C[C@]12CCC[C@H]1[C@@H]2F | 1.47 ± 0.03 |

| isomer | energy |
|---|---|
| CCC1(C)CCCP1 | 0.00 |
| CC[C@]1(C)PC[C@H]1C | 0.61 ± 0.02 |
| CCCP1CC1CC | 0.65 ± 0.02 |
| CCC/P=C(/C)CC | 0.69 ± 0.02 |
| C=C(CC)PCCC | 0.76 ± 0.02 |

| isomer | energy |
|---|---|
| FC(F)/C(S)=C/Br | 0.00 |
| FC(F)C1(Br)CS1 | 0.01 ± 0.02 |
| FC(F)C(=S)CBr | 0.05 ± 0.02 |
| FC(F)=C(S)CBr | 0.17 ± 0.02 |
| F[C@H]1S[C@@]1(F)CBr | 0.23 ± 0.02 |
| F/C=C(\CBr)SF | 0.77 ± 0.02 |

| isomer | energy |
|---|---|
| C=C(C)C(=S)Cc1ccc(N)cc1 | 0.00 |
| C=C(C)C(=S)CC1=CCC(=N)C=C1 | 1.23 ± 0.04 |
| C[C@]12C[C@@H]3C=C(N)[C@H]1C=C3CC2=S | 2.51 ± 0.04 |

| isomer | energy |
|---|---|
| COCC1CCOS1(=O)=O | 0.00 |
| C=CCCOS(=O)(=O)OC | 0.26 ± 0.03 |
| COS(=O)(=O)OCC1CC1 | 0.43 ± 0.03 |

| isomer | energy |
|---|---|
| FC(F)(F)c1ccc(CC(=S)CCl)cc1 | 0.00 |
| FC(F)(F)c1ccc(/C=C(/S)CCl)cc1 | 0.03 ± 0.05 |
| FC(F)(F)C1=CC/C(=C\C(=S)CCl)C=C1 | 1.04 ± 0.05 |

| isomer | energy |
|---|---|
| S=C(S)Cc1ccc(Cl)cc1 | 0.00 |
| S=C1C[C@H]2C=CC(Cl)=C[C@@H]2S1 | 0.75 ± 0.03 |
| S=C1CC2(C=CC(Cl)=CC2)S1 | 1.08 ± 0.03 |
| S=C(S)/C=C1\C=CC(Cl)=CC1 | 1.24 ± 0.03 |

| isomer | energy |
|---|---|
| C=C1C[C@H](N)[C@H](C)C1=C | 0.00 |
| C=C(CC=N)/C(C)=C/C | 0.45 ± 0.03 |
| CC1=C2CN[C@H](C2)[C@@H]1C | 3.32 ± 0.09 |

| isomer | energy |
|---|---|
| O=CC1COC(F)=NS1 | 0.00 |
| O=C[C@@H]1O[C@@H]1/C(F)=N/S | 1.26 ± 0.09 |
| O[C@H]1C=CO[C@]1(F)N=S | 1.35 ± 0.09 |
| O=C[C@@H]1O[C@@H]1/C(F)=N\S | 1.43 ± 0.09 |
| F[C@]1(N=S)OC[C@@H]2O[C@@H]21 | 1.98 ± 0.09 |
| [O-][C@H]1[C@H]2CO[C@]1(F)[N+]2=S | 3.67 ± 0.09 |
| F/C(=N\[S-])OCC1C=[O+]1 | 4.00 ± 0.09 |